Lowest calculated barriers found (electronic energies, gas phase; products apart; closed-shell steps only; machine-learned potential)

C/C(Cl)=N/C(C)Cl
  C/C=N/C(C)(Cl)Cl   energy change 25 ± 2 kJ/mol; Ea = 198 ± 2 kJ/mol
  C=C/N=C(/C)Cl.Cl   energy change 73 ± 2 kJ/mol; Ea = 216 ± 2 kJ/mol
  C=C(Cl)NC(C)Cl   energy change 29 ± 2 kJ/mol; Ea = 290 ± 2 kJ/mol
  C/C(Cl)=N/CCCl   energy change 6 ± 2 kJ/mol; Ea = 306 ± 2 kJ/mol
  C=CNC(C)(Cl)Cl   energy change 45 ± 2 kJ/mol; Ea = 312 ± 2 kJ/mol


CC#CC(O)=C=C=NN
  CC#CC(=O)C=C=NN   energy change -90 ± 3 kJ/mol; Ea = 161 ± 3 kJ/mol
  CC1=C=C(O)C#CN1N   energy change 95 ± 3 kJ/mol; Ea = 170 ± 3 kJ/mol
  C=C=C1C(O)=C1/C=N\N   energy change 60 ± 3 kJ/mol; Ea = 218 ± 3 kJ/mol
  CC=C=C([O-])C#CN=[NH2+]   energy change 144 ± 9 kJ/mol; Ea = 286 ± 3 kJ/mol
  CC1=CC(=O)C1=C=NN   energy change -122 ± 3 kJ/mol; Ea = 321 ± 9 kJ/mol
  C=CC1=C(O)C1=C=NN   energy change 74 ± 3 kJ/mol; Ea = 341 ± 3 kJ/mol


CN(C)C(=O)ONP
  CN(C)C(=O)O.N=P   energy change -79 ± 2 kJ/mol; Ea = 132 ± 2 kJ/mol


C=Cc1cccc(S)c1
  C=CC1=CC(=S)CC=C1   energy change 89 ± 3 kJ/mol; Ea = 272 ± 3 kJ/mol
  C=CC1=CC(=S)C=CC1   energy change 72 ± 3 kJ/mol; Ea = 362 ± 3 kJ/mol


FC(F)(F)c1cccc(/C=C/S)c1
  FC(F)(F)c1cccc(C2CS2)c1   energy change -3 ± 4 kJ/mol; Ea = 201 ± 9 kJ/mol
  FC(F)(F)c1cccc(CC=S)c1   energy change 9 ± 4 kJ/mol; Ea = 239 ± 4 kJ/mol
  FC(F)(F)C1=CC=C/C(=C/C=S)C1   energy change 99 ± 4 kJ/mol; Ea = 301 ± 4 kJ/mol


CC12CC=C(O1)S2
  C[C@@]12C[C@@H]([C]O1)S2   energy change -116 ± 9 kJ/mol; Ea = 8 ± 9 kJ/mol
  CC(=O)CC=C=S   energy change -327 ± 9 kJ/mol; Ea = 29 ± 9 kJ/mol


CS/C=C(\C)C(C)N
  C.C=C(C=S)C(C)N   energy change 67 ± 2 kJ/mol; Ea = 301 ± 2 kJ/mol
  C/C=C\SC.CC=N   energy change 86 ± 2 kJ/mol; Ea = 422 ± 2 kJ/mol


NCCC1CCCC(=S)O1
  NC/C=C/CCCC(=O)S   energy change 24 ± 3 kJ/mol; Ea = 187 ± 3 kJ/mol
  NCC/C=C/CCC(=O)S   energy change 20 ± 3 kJ/mol; Ea = 221 ± 3 kJ/mol
  NCCC(=O)CCCC=S   energy change 40 ± 3 kJ/mol; Ea = 259 ± 3 kJ/mol
  C=CC(CCN)OC(=C)S   energy change 136 ± 3 kJ/mol; Ea = 311 ± 3 kJ/mol
  NCCC(O)CCC=C=S   energy change 103 ± 3 kJ/mol; Ea = 320 ± 3 kJ/mol
  NCCC(=S)CCCC=O   energy change 51 ± 3 kJ/mol; Ea = 373 ± 3 kJ/mol
  C=N.CC1CCCC(=S)O1   energy change 90 ± 3 kJ/mol; Ea = 456 ± 3 kJ/mol